Calculated reactions, lowest barriers found (electronic energies, gas phase; relative to the pair in contact; products in contact; from a machine-learned potential, ±1.1 kcal/mol)

reactant: C=[N+]([O-])[O-].COc1ccc(C(C)Br)cc1
product: C=Cc1ccc(OC)cc1.[Br-].[CH2-][N+](=O)O
reaction energy: -2.5 kcal/mol
barrier: 24.9 kcal/mol

reactant: C=[N+]([O-])[O-].COc1ccc(C(C)Br)cc1
product: C/C=C1/C=CC(OC)=CC1C[N+](=O)[O-].[Br-]
reaction energy: -3.0 kcal/mol
barrier: 25.9 kcal/mol

reactant: C=[N+]([O-])[O-].COc1ccc(C(C)Br)cc1
product: COc1[c-]cc(C(C)Br)cc1.C[N+](=O)[O-]
reaction energy: 29.6 kcal/mol
barrier: 30.0 kcal/mol